Isomers by computed energy, kcal/mol (gas phase, no zero-point energy; best shapes found; machine-learned potential)

| isomer | energy |
|---|---|
| CC1=COC(=O)SC1C | 0.0 |
| C[C@@H]1SC(=O)[C@]1(C)C=O | 4.4 ± 0.6 |
| C/C(C=O)=C(\C)SC=O | 14.4 ± 0.6 |
| C=C/C(C)=C\OC(O)=S | 22.2 ± 0.6 |

---

| isomer | energy |
|---|---|
| NC(=O)CP1CO1 | 0.0 |
| N=C(O)CPC=O | 10.6 ± 0.5 |
| N=C(O)CP1CO1 | 12.8 ± 0.5 |
| N/C(O)=C\P1CO1 | 19.9 ± 0.5 |
| N=C(O)/C=P/CO | 23.2 ± 0.5 |
| [CH2-]/[O+]=P\CC(=N)O | 46.1 ± 2.1 |

---

| isomer | energy |
|---|---|
| CSC(=C=CNP)CC=O | 0.0 |
| CSC#CC(NP)C(C)=O | 0.3 ± 0.7 |
| CSC#C[C@@H](NP)[C@@H]1CO1 | 28.7 ± 0.7 |
| CS/C=C1\[C@H]([C@@H]2CO2)N1P | 33.4 ± 0.7 |
| CS[C][C@@]12CO[C@@H]1[C@@H]2NP | 59.4 ± 0.8 |

---

| isomer | energy |
|---|---|
| C=C(C)[SiH2]C=C=O | 0.0 |
| CC1(C)[SiH2]C1=C=O | 21.4 ± 0.5 |
| C=C(C)[SiH2]C#CO | 31.1 ± 0.5 |
| CC1(C)[SiH-]C1C#[O+] | 31.6 ± 0.5 |
| CC(C)=C([SiH2-])C#[O+] | 44.8 ± 0.5 |